Easiest reactions found, calculated (gas phase, electronic energies; reactants and products apart; closed-shell steps only; from a machine-learned potential)

Reactions of N[C@H]1C[C@H]1Cl

| product | barrier (kJ/mol) | reaction energy (kJ/mol) |
|---|---|---|
| C=CC=N.Cl | 123 ± 2 | 6 ± 1 |
| Cl.NC1C=C1 | 324 ± 1 | 168 ± 1 |

---

Reactions of N#CC(C=O)[SiH2]N

| product | barrier (kJ/mol) | reaction energy (kJ/mol) |
|---|---|---|
| N[SiH2]N=C=CC=O | 163 ± 2 | -1 ± 2 |
| N#CC=C=O.N[SiH3] | 215 ± 2 | 141 ± 2 |
| N#C/C(=C/O)[SiH2]N | 240 ± 2 | -8 ± 2 |

---

Reactions of N=C/N=C(\N)OC=N

| product | barrier (kJ/mol) | reaction energy (kJ/mol) |
|---|---|---|
| N=COC(=N)/N=C\N | 32 ± 2 | -1 ± 2 |
| C#N.N=CNC(N)=O | 71 ± 2 | -19 ± 2 |

---

Reactions of CS[C@]1(/C=C(/C)O)C[C@H](C)S1

| product | barrier (kJ/mol) | reaction energy (kJ/mol) |
|---|---|---|
| CS/C(=C/C(C)=O)CC(C)S | 78 ± 3 | -32 ± 3 |
| CS/C(=C/C(C)=O)SC(C)C | 232 ± 3 | -19 ± 3 |

---

Reactions of C=CC(O)(ONC)OC(C)C

| product | barrier (kJ/mol) | reaction energy (kJ/mol) |
|---|---|---|
| C/C=C(\O)ONC.CC(C)=O | 191 ± 3 | 32 ± 3 |
| C=CC(O)(O)OC(C)C.C=N | 257 ± 3 | -68 ± 3 |
| C=CC.C=CC(O)(O)ONC | 281 ± 3 | 73 ± 3 |
| CNO[C@]1(OC(C)C)O[C@@H]1C | 302 ± 3 | 62 ± 3 |
| C=C.CNOC(=O)OC(C)C | 342 ± 3 | -11 ± 3 |

---

Reactions of B1C2=C1SC2.Cc1c(N)ooc1=O

| product | barrier (kJ/mol) | reaction energy (kJ/mol) |
|---|---|---|
| C=C1C(=O)OOC1(N)C1=[BH-]C=[S+]C1 | 171 ± 4 | -186 ± 4 |

---

Reactions of C=CN(C)CC(C)CC

| product | barrier (kJ/mol) | reaction energy (kJ/mol) |
|---|---|---|
| C/C=N/C.C=C(C)CC | 246 ± 3 | 53 ± 3 |
| C=CCCC(C)CNC | 364 ± 3 | 12 ± 3 |
| C=C.C=NCC(C)CC | 419 ± 9 | 89 ± 3 |
| CCC1(C)CCN(C)C1 | 483 ± 3 | -56 ± 3 |

---

Reactions of C=COCOC1(C)CCOC1

| product | barrier (kJ/mol) | reaction energy (kJ/mol) |
|---|---|---|
| C[C@]12CCO[C@@H]1CCOCO2 | 301 ± 9 | -78 ± 2 |
| C=COCOC(C)(C=C)CO | 348 ± 2 | 41 ± 2 |
| C=COCOC(C)(C)CC=O | 372 ± 9 | -15 ± 2 |
| C=COCOC(C)(C=O)CC | 381 ± 9 | -2 ± 2 |
| C=CCC1(OCO)CCOC1 | 451 ± 2 | -29 ± 2 |

---

Reactions of CN[C@H](C)C#C[C@]1(C)C[SiH2]1

| product | barrier (kJ/mol) | reaction energy (kJ/mol) |
|---|---|---|
| CN[C@H](C)/C=C1/[Si@H]2C[C@@]12C | 216 ± 3 | -39 ± 3 |
| C#CC1(C)C[SiH2]1.C/C=N/C | 302 ± 3 | 77 ± 3 |
| CNC(C)/C=C1\[SiH2]C=C1C | 335 ± 3 | -140 ± 3 |

---

Reactions of C#CC(O)(O)S.NC(=S)SCCl

| product | barrier (kJ/mol) | reaction energy (kJ/mol) |
|---|---|---|
| NC(S)(C#CC(O)(O)S)SCCl | 235 ± 4 | -3 ± 4 |
| C#C[C@](O)(S)OS[C@H](N)SCCl | 315 ± 4 | 70 ± 4 |

---

Reactions of COC1(Br)OCC(C)=CS1

| product | barrier (kJ/mol) | reaction energy (kJ/mol) |
|---|---|---|
| C=C(C)C=S.COC(=O)Br | 141 ± 3 | 19 ± 3 |
| CBr.CC1=CSC(=O)OC1 | 215 ± 4 | -40 ± 3 |
| CO/C(Br)=[O+]\C/C(C)=C\[S-] | 258 ± 9 | 254 ± 9 |

---

Reactions of CO/C(=N\Cl)S/C=C\O

| product | barrier (kJ/mol) | reaction energy (kJ/mol) |
|---|---|---|
| CO.Cl/N=c1\occs1 | 238 ± 3 | 23 ± 3 |
| CO/C(=N\Cl)SCC=O | 299 ± 3 | -24 ± 3 |